Calculated reactions, lowest barriers found (gas phase, electronic energies; reactants and products apart; closed-shell steps only)

Reactant: C#C[C@H](CC)[C@H](O)BS
Product: C=C=CCC.O=CBS
Barrier: 194 ± 3 kJ/mol
Reaction energy: 84 ± 3 kJ/mol

Reactant: C#C[C@H](CC)[C@H](O)BS
Product: C=C1SB[C@@H](O)[C@H]1CC
Barrier: 245 ± 3 kJ/mol
Reaction energy: -120 ± 3 kJ/mol

Reactant: C#C[C@H](CC)[C@H](O)BS
Product: C=C.C=C=CC(O)BS
Barrier: 272 ± 3 kJ/mol
Reaction energy: 118 ± 3 kJ/mol

Reactant: C#C[C@H](CC)[C@H](O)BS
Product: C#C/C(=C/BS)CC.O
Barrier: 283 ± 3 kJ/mol
Reaction energy: 22 ± 3 kJ/mol

Reactant: C#C[C@H](CC)[C@H](O)BS
Product: C=C1O[C@H](BS)[C@H]1CC
Barrier: 322 ± 3 kJ/mol
Reaction energy: -42 ± 3 kJ/mol

Reactant: C#C[C@H](CC)[C@H](O)BS
Product: C#CC(/C=B\S)CC.O
Barrier: 367 ± 3 kJ/mol
Reaction energy: 133 ± 3 kJ/mol

Reactant: CS(=O)(=O)[C@H]1CC[C@H]([C@@H]2CO2)C1=O
Product: CS(=O)(O)=C1CCC(C2CO2)C1=O
Barrier: 240 ± 4 kJ/mol
Reaction energy: 147 ± 4 kJ/mol

Reactant: CS(=O)(=O)[C@H]1CC[C@H]([C@@H]2CO2)C1=O
Product: CS(=O)(=O)C1CC/C(=C/CO)C1=O
Barrier: 249 ± 4 kJ/mol
Reaction energy: -54 ± 4 kJ/mol

Reactant: CS(=O)(=O)[C@H]1CC[C@H]([C@@H]2CO2)C1=O
Product: C=S(=O)(O)C1CCC(C2CO2)C1=O
Barrier: 270 ± 4 kJ/mol
Reaction energy: 188 ± 4 kJ/mol

Reactant: CS(=O)(=O)[C@H]1CC[C@H]([C@@H]2CO2)C1=O
Product: CS(=O)(=O)[C@H]1CC[C@H](CC=O)C1=O
Barrier: 283 ± 9 kJ/mol
Reaction energy: -100 ± 4 kJ/mol

Reactant: N=C(O)CCS.O=CNC(=S)S
Product: NC(=O)CCS.O=CNC(=S)S
Barrier: 26 ± 4 kJ/mol
Reaction energy: -51 ± 4 kJ/mol

Reactant: N=C(O)CCS.O=CNC(=S)S
Product: O=C(CCS)NC(O)NC(=S)S
Barrier: 42 ± 4 kJ/mol
Reaction energy: -81 ± 4 kJ/mol

Reactant: N=C(O)CCS.O=CNC(=S)S
Product: O=CNC(S)(S)NC(=O)CCS
Barrier: 82 ± 4 kJ/mol
Reaction energy: -55 ± 4 kJ/mol

Reactant: N=C(O)CCS.O=CNC(=S)S
Product: N=C(O)CCSC(O)NC(=S)S
Barrier: 168 ± 4 kJ/mol
Reaction energy: -21 ± 4 kJ/mol

Reactant: O=C1[C@@H](Br)CC[C@H]1c1cccs1
Product: Br[C@H]1CCC2=C1O[C@@H]1C=CS[C@H]21
Barrier: 264 ± 4 kJ/mol
Reaction energy: 90 ± 4 kJ/mol

Reactant: O=C1[C@@H](Br)CC[C@H]1c1cccs1
Product: Br[C@H]1CCC2=C3SC=C[C@@H]3O[C@H]21
Barrier: 298 ± 4 kJ/mol
Reaction energy: 148 ± 4 kJ/mol

Reactant: C[C@H]1CC[C@@H](F)C1=O
Product: CC1CC=CC1=O.F
Barrier: 254 ± 2 kJ/mol
Reaction energy: 18 ± 2 kJ/mol

Reactant: C[C@H]1CC[C@@H](F)C1=O
Product: CC1=C(O)C(F)CC1
Barrier: 320 ± 2 kJ/mol
Reaction energy: 16 ± 2 kJ/mol

Reactant: C[C@H]1CC[C@@H](F)C1=O
Product: C=CCCC(F)C=O
Barrier: 332 ± 2 kJ/mol
Reaction energy: 92 ± 2 kJ/mol

Reactant: C[C@H]1CC[C@@H](F)C1=O
Product: C[C@H]1C[C@@H](F)CC1=O
Barrier: 339 ± 2 kJ/mol
Reaction energy: -21 ± 2 kJ/mol

Reactant: C[C@H]1CC[C@@H](F)C1=O
Product: CC1CCC(F)=C1O
Barrier: 350 ± 2 kJ/mol
Reaction energy: 36 ± 2 kJ/mol

Reactant: C[C@H]1CC[C@@H](F)C1=O
Product: C/C=C/CC(F)C=O
Barrier: 354 ± 2 kJ/mol
Reaction energy: 85 ± 2 kJ/mol

Reactant: C[C@H]1CC[C@@H](F)C1=O
Product: CCCCC(F)=C=O
Barrier: 360 ± 2 kJ/mol
Reaction energy: 140 ± 2 kJ/mol

Reactant: C[C@H]1CC[C@@H](F)C1=O
Product: C=CC(F)/C(O)=C\C
Barrier: 377 ± 9 kJ/mol
Reaction energy: 114 ± 2 kJ/mol

Reactant: C[C@H]1CC[C@@H](F)C1=O
Product: C=CC(F)/C(O)=C/C
Barrier: 379 ± 9 kJ/mol
Reaction energy: 105 ± 2 kJ/mol

Reactant: C[C@H]1CC[C@@H](F)C1=O
Product: C=CC(C)/C(O)=C/F
Barrier: 389 ± 9 kJ/mol
Reaction energy: 117 ± 2 kJ/mol

Reactant: C[C@H]1CC[C@@H](F)C1=O
Product: C=CC(C)/C(O)=C\F
Barrier: 392 ± 9 kJ/mol
Reaction energy: 128 ± 2 kJ/mol

Reactant: N#CC[C@H]1CC[C@H](CCl)C1=O
Product: C=C1CCC(CC#N)C1=O.Cl
Barrier: 250 ± 3 kJ/mol
Reaction energy: 70 ± 3 kJ/mol

Reactant: N#CC[C@H]1CC[C@H](CCl)C1=O
Product: N=C1CC2CCC(CCl)=C2O1
Barrier: 321 ± 3 kJ/mol
Reaction energy: 56 ± 3 kJ/mol

Reactant: N#CC[C@H]1CC[C@H](CCl)C1=O
Product: N#CCC1=C(O)C(CCl)CC1
Barrier: 342 ± 3 kJ/mol
Reaction energy: 37 ± 3 kJ/mol

Reactant: N#CC[C@H]1CC[C@H](CCl)C1=O
Product: N#CCC1CCC(CCl)=C1O
Barrier: 344 ± 3 kJ/mol
Reaction energy: 38 ± 3 kJ/mol

Reactant: N#CC[C@H]1CC[C@H](CCl)C1=O
Product: N#CCC(C=O)CC/C=C/Cl
Barrier: 353 ± 3 kJ/mol
Reaction energy: 112 ± 3 kJ/mol

Reactant: N#CC[C@H]1CC[C@H](CCl)C1=O
Product: N=C1C[C@]12CC[C@H](CCl)C2=O
Barrier: 385 ± 9 kJ/mol
Reaction energy: 152 ± 3 kJ/mol

Reactant: N#CC[C@H]1CC[C@H](CCl)C1=O
Product: N=C=C[C@H]1CC[C@H](CCl)C1=O
Barrier: 405 ± 3 kJ/mol
Reaction energy: 113 ± 3 kJ/mol

Reactant: N#CC[C@H]1CC[C@H](CCl)C1=O
Product: N=C1C[C@H]2C[C@@H]1[C@H](CCl)C2=O
Barrier: 429 ± 3 kJ/mol
Reaction energy: 30 ± 3 kJ/mol

Reactant: CC[C@H]1CC[C@@H](C(F)(F)F)C1=O
Product: C=C.OC1=CCCC1C(F)(F)F
Barrier: 253 ± 4 kJ/mol
Reaction energy: 153 ± 4 kJ/mol

Reactant: CC[C@H]1CC[C@@H](C(F)(F)F)C1=O
Product: C/C=C/CCC(C=O)C(F)(F)F
Barrier: 308 ± 4 kJ/mol
Reaction energy: 97 ± 4 kJ/mol

Reactant: CC[C@H]1CC[C@@H](C(F)(F)F)C1=O
Product: CC[C@H]1CC[C@@H](F)C(F)(F)C1=O
Barrier: 412 ± 4 kJ/mol
Reaction energy: 49 ± 4 kJ/mol

Reactant: CC[C@H]1CC[C@@H](C(F)(F)F)C1=O
Product: C=CC(CC)/C(O)=C\C(F)(F)F
Barrier: 417 ± 9 kJ/mol
Reaction energy: 122 ± 4 kJ/mol

Reactant: CC#CC(=O)C(C)PO
Product: CC#C[C@]1(O)OP[C@H]1C
Barrier: 204 ± 3 kJ/mol
Reaction energy: 73 ± 3 kJ/mol

Reactant: CC#CC(=O)C(C)PO
Product: C/C=C1/C(=O)C(C)P1O
Barrier: 219 ± 3 kJ/mol
Reaction energy: -83 ± 3 kJ/mol

Reactant: CC#CC(=O)C(C)PO
Product: C=C=C=C(O)C(C)PO
Barrier: 258 ± 3 kJ/mol
Reaction energy: 86 ± 3 kJ/mol

Reactant: CC#CC(=O)C(C)PO
Product: C/C=C1/OPC(C)C1=O
Barrier: 272 ± 3 kJ/mol
Reaction energy: -85 ± 3 kJ/mol

Reactant: CC#CC(=O)C(C)PO
Product: CC1=CC(=O)C(C)PO1
Barrier: 311 ± 3 kJ/mol
Reaction energy: -125 ± 3 kJ/mol

Reactant: CC(=N)C(C=S)N(C)N
Product: CC#N.CN(N)/C=C/S
Barrier: 119 ± 3 kJ/mol
Reaction energy: 2 ± 3 kJ/mol

Reactant: CC(=N)C(C=S)N(C)N
Product: C/C(N)=C\C=S.CN=N
Barrier: 139 ± 3 kJ/mol
Reaction energy: 14 ± 3 kJ/mol

Reactant: CC(=N)C(C=S)N(C)N
Product: CC(=N)[NH2+]N(C)/C=C\[S-]
Barrier: 209 ± 3 kJ/mol
Reaction energy: 171 ± 3 kJ/mol

Reactant: CC(=N)C(C=S)N(C)N
Product: CC(=N)/C(=C\S)N(C)N
Barrier: 245 ± 3 kJ/mol
Reaction energy: -23 ± 3 kJ/mol

Reactant: CC(=N)C(C=S)N(C)N
Product: C=C(N)C(C=S)N(C)N
Barrier: 288 ± 3 kJ/mol
Reaction energy: 4 ± 3 kJ/mol

Reactant: CC(C)(C)C=S
Product: CC1SC1(C)C
Barrier: 222 ± 2 kJ/mol
Reaction energy: -18 ± 2 kJ/mol

Reactant: CC(C)(C)C=S
Product: C=C(C)C.C=S
Barrier: 280 ± 9 kJ/mol
Reaction energy: 121 ± 2 kJ/mol

Reactant: NCO/C(F)=C(/O)Cl
Product: C=N.O=C(F)C(O)Cl
Barrier: 102 ± 2 kJ/mol
Reaction energy: -34 ± 2 kJ/mol

Reactant: NCO/C(F)=C(/O)Cl
Product: NCC(O)(Cl)C(=O)F
Barrier: 149 ± 2 kJ/mol
Reaction energy: -150 ± 2 kJ/mol

Reactant: NCO/C(F)=C(/O)Cl
Product: C=N.O/C(F)=C(/O)Cl
Barrier: 154 ± 3 kJ/mol
Reaction energy: 88 ± 2 kJ/mol

Reactant: NCO/C(F)=C(/O)Cl
Product: Cl.NCOC(F)=C=O
Barrier: 262 ± 2 kJ/mol
Reaction energy: 97 ± 2 kJ/mol

Reactant: CN1C=CC(=O)C1
Product: C[N+]1=CCC([O-])=C1
Barrier: 239 ± 3 kJ/mol
Reaction energy: 90 ± 2 kJ/mol

Reactant: CN1C=CC(=O)C1
Product: C/N=C/C=C1\CO1
Barrier: 262 ± 2 kJ/mol
Reaction energy: 205 ± 2 kJ/mol

Reactant: CN1C=CC(=O)C1
Product: Cn1ccc(O)c1
Barrier: 279 ± 2 kJ/mol
Reaction energy: 2 ± 2 kJ/mol

Reactant: CN1C=CC(=O)C1
Product: CN1C=C=C(O)C1
Barrier: 329 ± 2 kJ/mol
Reaction energy: 220 ± 2 kJ/mol

Reactant: CN1C=CC(=O)C1
Product: C=[N+]1[CH-]CC(=O)C1
Barrier: 353 ± 2 kJ/mol
Reaction energy: 154 ± 2 kJ/mol